Computed reactant, transition state and product (gas phase, electronic energies; machine-learned potential, ±0.6 kcal/mol)

CC(=O)OCC=O.[F-] → C=C([O-])OCC=O.F (hydrogen transfer between molecules)

14
reactant, positions in Å
C -1.5 1.6 -0.0
C -0.7 0.5 -0.5
O -0.4 0.2 -1.7
O -0.6 -0.5 0.5
C 0.3 -1.5 0.2
C 1.8 -1.1 0.3
O 2.6 -2.0 0.3
H -1.2 2.5 -0.6
H -2.5 1.4 -0.1
H -1.2 1.8 1.0
H 0.1 -1.9 -0.9
H 0.1 -2.4 0.8
H 1.9 -0.0 0.3
F 1.2 1.6 0.3

14
transition state, 2 kcal/mol above the reactant
C -1.3 1.6 -0.0
C -0.8 0.4 -0.6
O -0.2 0.3 -1.7
O -0.8 -0.7 0.2
C 0.1 -1.7 -0.1
C 1.5 -1.2 0.2
O 2.5 -1.9 0.1
H -1.5 2.3 -0.8
H -2.1 1.4 0.7
H -0.2 1.9 0.7
H 0.1 -2.1 -1.1
H -0.1 -2.5 0.6
H 1.6 -0.1 0.6
F 0.8 2.0 1.3

14
product, -1 kcal/mol relative to the reactant
C -1.4 1.5 -0.2
C -0.6 0.4 -0.5
O 0.3 0.3 -1.4
O -0.7 -0.7 0.3
C 0.2 -1.8 -0.0
C 1.6 -1.4 -0.0
O 2.5 -2.1 -0.5
H -1.5 2.2 -0.9
H -2.2 1.2 0.5
H -0.4 2.3 1.0
H -0.1 -2.2 -1.0
H 0.0 -2.5 0.7
H 1.8 -0.4 0.5
F 0.1 2.8 1.7

Bond lengths, start to saddle to product (Å; atoms in order): C1–H10 1.08, 1.33, 1.72; H10–F14 2.50, 1.22, 0.99